Calculated reaction path (gas phase, electronic energies; machine-learned potential, ±0.6 kcal/mol)

C=C[O-].CC(C)C1CS1 → C=COCC([S-])C(C)C

Reactant (Å):
C 1.454 0.107 1.190
S 1.202 -0.131 2.991
C 0.175 0.645 1.685
C -1.155 0.042 1.279
C -1.118 -1.469 1.085
C -1.599 0.723 -0.016
H 2.234 0.813 0.945
H 1.414 -0.778 0.566
H 0.139 1.722 1.804
H -1.867 0.284 2.077
H -0.528 -1.712 0.200
H -2.134 -1.837 0.933
H -0.697 -1.970 1.957
H -0.908 0.464 -0.820
H -2.597 0.382 -0.297
H -1.628 1.810 0.093
C 0.974 0.651 -3.054
C 1.422 -0.240 -2.112
O 0.787 -1.178 -1.521
H 1.652 1.394 -3.453
H -0.042 0.610 -3.429
H 2.489 -0.096 -1.827

Transition state (Å), 9.3 kcal/mol above it:
C 1.438 -0.522 0.630
S 1.200 -0.488 2.804
C 0.337 0.137 1.311
C -1.094 -0.338 1.090
C -1.237 -1.855 1.086
C -1.664 0.255 -0.198
H 2.388 -0.027 0.556
H 1.387 -1.576 0.431
H 0.397 1.220 1.254
H -1.665 0.050 1.939
H -0.766 -2.281 0.199
H -2.293 -2.129 1.063
H -0.776 -2.287 1.973
H -1.104 -0.114 -1.057
H -2.718 -0.014 -0.305
H -1.584 1.342 -0.205
C 0.975 1.905 -2.550
C 1.478 1.086 -1.591
O 1.197 -0.160 -1.373
H 1.325 2.927 -2.612
H 0.236 1.558 -3.261
H 2.215 1.550 -0.908

Product (Å), at -9.9 kcal/mol:
C 1.385 -0.475 0.287
S 1.062 -0.393 2.943
C 0.418 0.098 1.307
C -1.052 -0.320 1.099
C -1.214 -1.829 0.964
C -1.733 0.400 -0.065
H 2.394 -0.137 0.524
H 1.369 -1.560 0.316
H 0.455 1.192 1.228
H -1.551 -0.016 2.023
H -0.848 -2.175 -0.007
H -2.264 -2.115 1.042
H -0.651 -2.326 1.755
H -1.328 0.079 -1.023
H -2.808 0.196 -0.063
H -1.597 1.482 0.007
C 1.138 1.663 -2.630
C 1.416 1.127 -1.437
O 1.100 -0.130 -1.105
H 1.439 2.678 -2.834
H 0.615 1.101 -3.389
H 1.929 1.699 -0.668

Bond lengths, start to saddle to product (Å; atoms in order): C1–S2 1.83, 2.19, 2.68; C1–O19 3.07, 2.05, 1.46


COC[SH+]CC#N → C[OH+]CSCC#N ([1,3] hydrogen shift)

Reactant (Å):
C 1.514 1.129 0.077
S -0.119 1.506 -0.646
C 1.996 2.341 0.718
N 2.310 3.331 1.226
H 1.385 0.309 0.781
H 2.152 0.833 -0.755
H -0.748 1.796 0.508
C -0.808 -0.169 -0.846
O -0.632 -0.826 0.347
C -1.114 -2.184 0.295
H -1.853 -0.006 -1.129
H -0.264 -0.607 -1.691
H -0.913 -2.605 1.272
H -0.578 -2.740 -0.474
H -2.184 -2.194 0.095

Transition state (Å), 21.6 kcal/mol above it:
C 1.596 1.120 -0.715
S -0.205 1.468 -0.722
C 2.195 1.954 0.315
N 2.610 2.615 1.167
H 1.762 0.066 -0.499
H 1.987 1.365 -1.700
H -0.597 0.750 0.654
C -0.917 -0.194 -0.930
O -1.213 -0.375 0.474
C -1.253 -1.718 1.035
H -1.823 -0.167 -1.527
H -0.194 -0.918 -1.298
H -1.332 -1.583 2.106
H -0.341 -2.247 0.771
H -2.133 -2.221 0.646

Product (Å), at -11.8 kcal/mol:
C 1.575 1.103 -1.506
S -0.242 1.158 -1.695
C 1.852 0.891 -0.093
N 1.833 0.643 1.037
H 2.015 0.315 -2.111
H 1.948 2.069 -1.841
H 0.045 0.386 1.048
C -0.709 -0.255 -0.743
O -0.843 0.080 0.722
C -1.317 -1.036 1.562
H -1.712 -0.552 -1.033
H -0.013 -1.087 -0.811
H -1.356 -0.647 2.571
H -0.624 -1.868 1.474
H -2.306 -1.286 1.199

Changing bonds at start, saddle and product (Å; atoms numbered as listed): S2–H7 1.35, 1.60, 2.86; H7–O9 2.63, 1.30, 0.99